Isomers by computed energy, kJ/mol (gas phase, no zero-point energy; best shapes found; ±2 kJ/mol)

isomer,energy
F/C(Cl)=C/C1=CCS1,0
FC(Cl)=C=C1CCS1,67
FC1(Cl)C#CCCS1,130

isomer,energy
N#CC1[BH2-][S+]1CN,0
BC(=C=N)SCN,94
[BH2-]=C1SC[NH2+]C1=N,113
[BH2-]=C(C#N)[SH+]CN,123

isomer,energy
BrC1CSCCO1,0
BrCC1OCCS1,9
C=CSC(O)CBr,53
OCCS/C=C/Br,67
C=COC(S)CBr,79
SCCO/C=C/Br,92

isomer,energy
CCC1=C(CF)OC(C)S1,0
C=CSC(CC)C(=O)CF,23
C=COC(CF)C(=S)CC,91

isomer,energy
C/C=C\N=C(/C)N,0
C/C=C\NC(C)=N,0
CC/C=N\C(C)=N,18
C=C(N)N/C=C\C,42
CCC1N=C(C)N1,50

isomer,energy
CPn1cncc1C,0
CPc1cncn1C,35
CPC1N=CN=C1C,60
CPC1=NC=NC1C,73
CPC1(C)C=NC=N1,77